Lowest calculated barriers found (electronic energies, gas phase; machine-learned potential, ±0.6 kcal/mol)

product, barrier, reaction energy (kcal/mol)

Start: CN1BC[C@H]2CO[C@H]21
C[N+]1=CC2CO[BH-]1C2	33.9	-10.0
C[N+]1=CC(C=O)C[BH2-]1	47.0	+11.4
C=CCBN(C)C=O	63.2	-9.0
C[N+]1=COCCC=[BH-]1	87.2	+28.6
COC1C=CBN1C	94.7	+1.5